Calculated reactions, lowest barriers found (gas phase, electronic energies; products apart; closed-shell steps only; from a machine-learned potential)

# C=C=C=C(N=S)NC

| product | barrier (kcal/mol) | reaction energy (kcal/mol) |
|---|---|---|
| C=C=C/C(=N/[S-])[NH+]=C | 37.3 ± 2.1 | -0.1 ± 2.1 |

* * *

# C=CC(OC(=O)CNC(C)=O)C(F)F

| product | barrier (kcal/mol) | reaction energy (kcal/mol) |
|---|---|---|
| C=C[C@@H](O[C@]1(O)CN=C(C)O1)C(F)F | 50.8 ± 1.0 | +19.6 ± 1.0 |
| C=CC=C(F)F.CC(=O)NCC(=O)O | 66.5 ± 1.0 | +15.1 ± 1.0 |
| C=CC(OC(=O)CNC(=C)O)C(F)F | 72.0 ± 1.0 | +27.2 ± 1.0 |
| C=C/C(=C/F)OC(=O)CNC(C)=O.F | 76.2 ± 1.0 | +20.2 ± 1.0 |
| C=C=O.C=CC(OC(=O)CN)C(F)F | 80.3 ± 1.0 | +42.5 ± 1.0 |
| C.C=CC(OC(=O)CN=C=O)C(F)F | 90.7 ± 1.0 | +18.3 ± 1.0 |

* * *

# Cc1nc(C)c(=S)n(C)c1C

| product | barrier (kcal/mol) | reaction energy (kcal/mol) |
|---|---|---|
| C=C1N=C(C)C(C)N(C)C1=S | 76.1 ± 0.8 | +14.9 ± 0.8 |

* * *

# C=CC(OC(=O)COC)c1ccc(Cl)cc1

| product | barrier (kcal/mol) | reaction energy (kcal/mol) |
|---|---|---|
| C=C/C(OC(=O)COC)=C1/C=CC(Cl)=CC1 | 92.8 ± 1.2 | +25.6 ± 1.1 |

* * *

# C=C(/C=C\Cl)NC(C)=O

| product | barrier (kcal/mol) | reaction energy (kcal/mol) |
|---|---|---|
| CC(=O)NC1=CC(Cl)C1 | 49.4 ± 0.6 | +4.0 ± 0.6 |
| CC(=O)/N=C(C)\C=C/Cl | 69.5 ± 0.6 | +5.0 ± 0.6 |
| O=C1CC/C(=C/CCl)N1 | 74.0 ± 2.1 | -19.8 ± 0.6 |
| C=C([O-])/[NH+]=C(C)\C=C/Cl | 76.7 ± 0.6 | +35.8 ± 0.6 |
| C[C@@]12NC(=C[C@H]1Cl)CO2 | 80.5 ± 0.6 | +61.6 ± 0.6 |
| C.C=C(/C=C\Cl)N=C=O | 86.9 ± 0.6 | +17.2 ± 0.6 |
| CC1(O)CC(=C=CCl)N1 | 90.8 ± 0.6 | +39.5 ± 0.6 |

* * *

# CC1C=NC(Cl)(Cl)N1

| product | barrier (kcal/mol) | reaction energy (kcal/mol) |
|---|---|---|
| Cc1cnc(Cl)[nH]1.Cl | 20.2 ± 0.6 | -10.4 ± 0.6 |
| CC1C=NC(Cl)=N1.Cl | 22.8 ± 0.6 | +5.3 ± 0.6 |